Calculated reaction energies (gas phase, electronic energies; relative to separate molecules; products apart, ions in contact; closed-shell steps only; machine-learned potential)

product, reaction energy (eV)

CC(S)SN.ClC1CC=CC1
C[C@@H](SN)S[C@@H]1CC[C@H](Cl)C1	-0.92 ± 0.03  (addition)
C[C@@H](S)SN[C@H]1CC[C@@H](Cl)C1	-0.79 ± 0.03  (addition)
C[C@@](S)(SN)[C@@H]1CC[C@@H](Cl)C1	-1.06 ± 0.03  (addition)


CN1CN1C(=O)O
C=NCN=C(O)O	-1.02 ± 0.02
C=[N+](C)/N=C(\[O-])O	-0.30 ± 0.02  (ring opening)
C=NCNC(=O)O	-1.70 ± 0.02


C=NC/C(=C/CCl)CCO
ClC/C=C1\CCOCNC1	-0.39 ± 0.03
C=C/C(=C/CO)CN=C.Cl	0.67 ± 0.03  (loss of hydrogen chloride)
C=NCC(=C)CCCl.C=O	0.88 ± 0.03  (loss of formaldehyde)
OC/C=C1\CNCC1CCl	-0.51 ± 0.03
CN1CC1(/C=C/Cl)CCO	0.54 ± 0.03
C=NC.OCCC#CCCl	1.62 ± 0.03


C=NC1(N)CN=C(CF)C1
N[C@@]12C=N[C@@](CF)(CN1)C2	-0.26 ± 0.03
C=NC1(N)CN/C(=C/F)C1	0.35 ± 0.03
C=[NH+]C1(N)C[N-]/C(=C\F)C1	2.41 ± 0.03  ([1,5] hydrogen shift)
CN1[C@@]2(CF)C[C@]1(N)C=N2	1.13 ± 0.03
C=NC(=N)C/C(CF)=N\C	0.59 ± 0.03
C=NC(=N)C/N=C(\C)CF	0.53 ± 0.03


C/C(S)=C1/[C@H](Cl)O[C@@H]1S
C/C(S)=C(/C=O)C=S.Cl	-0.32 ± 0.03  (loss of hydrogen chloride)
C/C(S)=C(\C=S)C(O)Cl	-0.57 ± 0.03
CC(=[SH+])/C(C=O)=C\S.[Cl-]	1.06 ± 0.03  (loss of chloride)
C=C(S)C1=COC1Cl.S	1.20 ± 0.03  (loss of hydrogen sulfide)
CC(=S)[C@@H]1[C@H](Cl)O[C@@H]1S	0.15 ± 0.03  ([1,3] hydrogen shift)
C[C@@H](S)[C@]12S[C@H]1O[C@H]2Cl	0.30 ± 0.03


CC1CC=NP1.P[C@@]12CC[C@@H]1C2
C[C@H]1C[C@@H](P[C@@]23CC[C@@H]2C3)NP1	-0.96 ± 0.04  (addition)


CCN1/C(=N/C)C1C
C/C=N\CC.[C-]#[N+]C	0.18 ± 0.02  (retro-[2+1] cycloaddition)
C=N/C(CC)=N\CC	-0.93 ± 0.02


CC(C)C(N)OCBr
CC(C)C=O.NCBr	0.36 ± 0.02
CC(C)=COCBr.N	0.82 ± 0.02  (loss of ammonia)
CCC.N=COCBr	0.72 ± 0.02


CCC1COP1
C=CCC.O=P	0.81 ± 0.02  (retro-[2+2] cycloaddition)
C=O.CCC=P	1.30 ± 0.02  (retro-[2+2] cycloaddition)
CC/C=C/OP	0.20 ± 0.02
CCC(=P)CO	0.43 ± 0.02


CCC1[SH+][B-]1([SiH3])C(C)=O
CCC([SiH3])B(S)C(C)=O	-0.99 ± 0.03
C=C(O)[B-]1([SiH3])[SH+]C1CC	0.45 ± 0.03  ([1,3] hydrogen shift)


OC1CC1=C=NN=C=S
O=CCC#CNN=C=S	-0.51 ± 0.03


C=CC1=CCBO1
C=CC1=[O+][BH-]=CC1	1.62 ± 0.03  ([1,2] hydrogen shift)
B1CC2CC=C2O1	1.17 ± 0.02  (ring closure (ring of 4))
C=C[C-]1CCB=[O+]1	2.81 ± 0.09  (hydrogen shift)